Lowest calculated barriers found (gas phase, electronic energies; reactants and products apart; machine-learned potential, ±0.7 kcal/mol)

From OC(=S)[C@@]12CO[C@@H](C1)NN2
- O=C(S)[C@@]12CO[C@@H](C1)NN2: barrier 29.8 kcal/mol   reaction energy -1.5 kcal/mol
- OCC1(C(O)=S)CC=NN1: barrier 54.3 kcal/mol   reaction energy -8.8 kcal/mol
- OC(=S)[C@@]12[CH-]O[C@@H](C1)N[NH2+]2: barrier 74.3 kcal/mol   reaction energy +70.0 kcal/mol
- CC1(C(O)=S)COC=NN1: barrier 79.8 kcal/mol   reaction energy -5.9 kcal/mol
- C1O[C@H]2C[C@@H]1NN2.O=C=S: barrier 80.9 kcal/mol   reaction energy -5.2 kcal/mol

* * *

From C#C[C@@](C)(N)[C@@H](C)O
- C=C=C(C)N.CC=O: barrier 48.2 kcal/mol   reaction energy +14.4 kcal/mol
- C=C=C(C)N.C=CO: barrier 60.9 kcal/mol   reaction energy +23.6 kcal/mol
- C#CC(C)(N)C=C.O: barrier 74.0 kcal/mol   reaction energy +18.6 kcal/mol
- C=C1O[C@H](C)[C@]1(C)N: barrier 77.5 kcal/mol   reaction energy -8.9 kcal/mol
- C#CC(C)N.CC=O: barrier 91.0 kcal/mol   reaction energy +18.6 kcal/mol

* * *

From CN(C)C#CC(C)(C)Br
- CC(C)=C=C(Br)N(C)C: barrier 18.9 kcal/mol   reaction energy -2.4 kcal/mol

* * *

From CCC#CCO.FC1=NCC=C1
- CCC(=C=CO)C1CCN=C1F: barrier 32.9 kcal/mol   reaction energy -22.4 kcal/mol
- CC/C=C(\CO)C1C=CN=C1F: barrier 33.5 kcal/mol   reaction energy -31.1 kcal/mol
- CCC#CCOC1(F)C=CCN1: barrier 42.7 kcal/mol   reaction energy -11.8 kcal/mol
- OCC#CCCC1C=C(F)NC1: barrier 71.5 kcal/mol   reaction energy -7.6 kcal/mol